[1,3] hydrogen shift: 15 computed examples (gas phase, electronic energies; closed-shell steps only)

barrier, reaction energy in kJ/mol
COC(C)/C(Cl)=N/PC | CO/C(C)=C(\Cl)NPC | 298 ± 3 | 37 ± 3
C[C@H]1C(C)(C)[C@@]1(N)C=S | C[C-]1C(C)(C)C1([NH3+])C=S | 270 ± 3 | 240 ± 3
CSc1ccc(S)cc1 | CSC1=CCC(=S)C=C1 | 273 ± 3 | 97 ± 3
C/C=C(\N=N)C(C)C(=O)P | C/C=C(\N=N)C(C)C(O)=P | 236 ± 3 | 18 ± 3
Cc1ccc(N)cc1 | CC1=CCC(=N)C=C1 | 338 ± 2 | 110 ± 2
Sc1ccc(C2CCC2)cc1 | S=C1C=CC(C2CCC2)=CC1 | 278 ± 3 | 96 ± 3
CS(=O)(=O)c1ccc(-c2ccccc2)cc1 | C=S(=O)(O)c1ccc(-c2ccccc2)cc1 | 266 ± 5 | 202 ± 5
CSC1(C)CCNC(=O)C1 | CSC1(C)CCN=C(O)C1 | 183 ± 3 | 42 ± 3
C=C(C(=N)O)[C@](N)(Cl)[C@H](C)Br | C=C(C(=N)O)C([NH3+])(Cl)[C-](C)Br | 295 ± 3 | 276 ± 3
CC(=O)c1ccc(C(N)=O)cc1 | C=C(O)c1ccc(C(N)=O)cc1 | 283 ± 4 | 49 ± 4
CS(=O)(=O)c1ccc(OO)cc1 | C=S(=O)(O)c1ccc(OO)cc1 | 268 ± 4 | 203 ± 4
CCN(CO)C(F)(S)N=O | CCN(CO)C(F)([S-])[NH+]=O | 95 ± 3 | 36 ± 3
NCCC(=O)NN | NCC/C(O)=N\N | 213 ± 2 | 59 ± 2
CCC(=O)C(C)C(C)C | C/C=C(\O)C(C)C(C)C | 305 ± 2 | 46 ± 2
CPC1=C(C)CNC(N)=C1Cl | CPC1=C(C)C[NH2+]C([NH-])=C1Cl | 212 ± 3 | 137 ± 3